Calculated reaction energies (gas phase, no zero-point energy; relative to separate molecules; machine-learned potential, ±0.5 kcal/mol)

reactant: C=CC(=C)OC.CC(=O)C1=CCC1
product: COC1=CC[C@]2(C(C)=O)CC[C@@H]2C1
reaction energy: -45.2 kcal/mol

reactant: C=CC(=C)OC.CC(=O)C1=CCC1
product: C=C(CCOC(=C)C1=CCC1)OC
reaction energy: -3.9 kcal/mol